Substituent effects on [R]C=CB(O)O, computed (gas phase, electronic energies; closed-shell steps only; lowest routes found; from a machine-learned potential)

R = ethyl: CC/C=C/B(O)O → CCCC1OB1O

R,barrier / kcal/mol,reaction energy / kcal/mol
silyl,71.1 ± 0.4,+29.7 ± 0.4
H,72.1 ± 0.4,+30.9 ± 0.3
acetyl,72.3 ± 0.6,+32.7 ± 0.6
fluoromethyl,74.3 ± 0.5,+32.0 ± 0.5
formyl,74.5 ± 0.5,+32.0 ± 0.5
mercapto,74.7 ± 0.4,+33.1 ± 0.4
ethyl,74.7 ± 0.5,+32.6 ± 0.5
2-furyl,75.8 ± 0.7,+37.5 ± 0.7
4-aminophenyl,76.4 ± 0.8,+35.8 ± 0.8
oxiranyl,77.3 ± 0.6,+32.7 ± 0.6
2-thienyl,78.2 ± 0.7,+36.0 ± 0.7
isopropenyl,79.0 ± 0.6,+36.1 ± 0.6